Computed reactions, easiest found (gas phase, electronic energies; products apart; closed-shell steps only; machine-learned potential)

From CC[C@@H](Cl)[C@@H](CO)OC
- C/C=C/C(CO)OC.Cl: barrier 56.0 ± 0.6 kcal/mol; ΔE = 16.3 ± 0.6 kcal/mol  (loss of hydrogen chloride)
- CC/C=C(\CO)OC.Cl: barrier 57.6 ± 0.6 kcal/mol; ΔE = 18.4 ± 0.6 kcal/mol  (loss of hydrogen chloride)
- CC/C(Cl)=C\CO.CO: barrier 74.0 ± 0.6 kcal/mol; ΔE = 18.4 ± 0.6 kcal/mol  (loss of methanol)
- CCC(Cl)/C=C/O.CO: barrier 74.4 ± 0.6 kcal/mol; ΔE = 13.5 ± 0.6 kcal/mol  (loss of methanol)
- C=C(OC)C(Cl)CC.O: barrier 75.0 ± 0.6 kcal/mol; ΔE = 7.0 ± 0.6 kcal/mol  (loss of water)
- CCC(Cl)/C=C\O.CO: barrier 75.3 ± 0.7 kcal/mol; ΔE = 13.4 ± 0.6 kcal/mol  (loss of methanol)
- C.C/C=C/Cl.O=CCO: barrier 94.3 ± 0.6 kcal/mol; ΔE = 24.7 ± 0.6 kcal/mol
- C=O.CCC(Cl)COC: barrier 95.9 ± 0.6 kcal/mol; ΔE = 21.2 ± 0.6 kcal/mol  (loss of formaldehyde)
- CC[C@@H](CO)[C@@H](Cl)OC: barrier 112.2 ± 0.7 kcal/mol; ΔE = -2.5 ± 0.6 kcal/mol

From COC(CN)(OC)OC(C)=O
- COC1(OC)CNC(C)(O)O1: barrier 39.2 ± 0.8 kcal/mol; ΔE = 1.7 ± 0.8 kcal/mol
- COC(=O)CN.COC(C)=O: barrier 40.3 ± 0.8 kcal/mol; ΔE = -9.4 ± 0.8 kcal/mol
- C=C=O.COC(O)(CN)OC: barrier 72.0 ± 0.8 kcal/mol; ΔE = 34.6 ± 0.8 kcal/mol  (loss of ketene)
- CO.CO/C(=C\N)OC(C)=O: barrier 75.8 ± 0.8 kcal/mol; ΔE = 25.0 ± 0.8 kcal/mol  (loss of methanol)
- CO.CO/C(=C/N)OC(C)=O: barrier 81.1 ± 0.8 kcal/mol; ΔE = 25.1 ± 0.8 kcal/mol  (loss of methanol)

From CSC/C(C)=C(\C)O
- C=C(C)C(C)(O)SC: barrier 46.0 ± 0.6 kcal/mol; ΔE = 1.2 ± 0.6 kcal/mol  ([1,3] shift of a group)
- C=C(C)C(C)O.C=S: barrier 46.7 ± 0.6 kcal/mol; ΔE = 30.9 ± 0.6 kcal/mol
- CSCC(C)C(C)=O: barrier 63.1 ± 0.6 kcal/mol; ΔE = -9.3 ± 0.6 kcal/mol  ([1,3] hydrogen shift)
- C=C=C(C)CSC.O: barrier 83.6 ± 0.6 kcal/mol; ΔE = 28.7 ± 0.6 kcal/mol  (loss of water)
- C.CSCC(C)=C=O: barrier 90.8 ± 0.6 kcal/mol; ΔE = 16.4 ± 0.6 kcal/mol  (loss of methane)

From CC1CN(C(C)(O)O)CN1
- CC(=O)N1CNC(C)C1.O: barrier 30.9 ± 0.7 kcal/mol; ΔE = -7.2 ± 0.7 kcal/mol  (loss of water)
- CC(=O)O.CC1CNCN1: barrier 33.0 ± 0.7 kcal/mol; ΔE = -1.1 ± 0.7 kcal/mol  (loss of acetic acid)
- C=NC(C)CNC(C)(O)O: barrier 66.5 ± 0.7 kcal/mol; ΔE = 7.8 ± 0.7 kcal/mol
- C.CC1CN(C(=O)O)CN1: barrier 81.7 ± 0.7 kcal/mol; ΔE = -14.8 ± 0.7 kcal/mol  (loss of methane)
- C.CC(O)(O)N1CC=NC1: barrier 86.2 ± 2.1 kcal/mol; ΔE = 11.3 ± 0.7 kcal/mol  (loss of methane)
- C/C(O)=N\CNC(C)CO: barrier 94.9 ± 0.7 kcal/mol; ΔE = 4.9 ± 0.7 kcal/mol
- C/C=N/CN(C)C(C)(O)O: barrier 105.9 ± 0.7 kcal/mol; ΔE = 11.6 ± 0.7 kcal/mol